Computed reactant, transition state and product (gas phase, no zero-point energy; ±0.03 eV)

COC(=O)OCS(C)=O.[BH4-] → B.C.CS(=O)COC(=O)[O-] (loss of methane)

Start (Å)
C 1.0 -2.7 -0.5
O 1.1 -1.3 -0.2
C 0.0 -0.8 0.4
O -0.9 -1.5 0.7
O 0.2 0.5 0.5
C -0.9 1.2 1.2
S 2.3 -3.2 -1.7
C 2.0 -1.9 -2.9
O 3.6 -3.0 -1.2
H 1.2 -3.3 0.4
H 0.0 -3.0 -0.9
H -1.8 1.1 0.6
H -0.6 2.2 1.2
H -1.0 0.8 2.2
H 2.6 -2.0 -3.7
H 0.9 -1.9 -3.2
H 2.2 -0.9 -2.4
B -2.3 3.9 2.1
H -3.1 4.8 2.5
H -2.1 4.1 0.9
H -2.9 2.8 2.2
H -1.3 3.9 2.7

Saddle point (Å), 0.74 eV above the start
C 0.9 -2.7 -0.5
O 1.2 -1.3 -0.3
C 0.1 -0.6 0.3
O -0.9 -1.2 0.5
O 0.4 0.6 0.4
C -1.0 1.6 1.2
S 2.1 -3.4 -1.7
C 1.9 -2.0 -2.9
O 3.5 -3.3 -1.2
H 1.1 -3.2 0.4
H -0.1 -2.8 -0.9
H -1.7 1.3 0.5
H -0.4 2.5 1.0
H -0.8 1.2 2.1
H 2.6 -2.3 -3.7
H 0.9 -2.0 -3.2
H 2.2 -1.1 -2.4
B -2.3 3.7 2.2
H -3.3 3.8 2.8
H -2.3 4.3 1.1
H -2.2 2.5 1.9
H -1.3 4.0 2.9

Product (Å), -0.83 eV from the start
C 1.5 -2.6 0.1
O 1.9 -1.3 0.3
C 0.9 -0.3 0.0
O -0.2 -0.7 -0.3
O 1.4 0.8 0.2
C -1.4 2.0 1.1
S 2.0 -3.5 -1.4
C 1.8 -2.0 -2.5
O 3.5 -3.7 -1.3
H 1.9 -3.3 0.9
H 0.4 -2.7 0.1
H -1.2 1.2 0.4
H -0.9 2.9 0.7
H -1.0 1.8 2.1
H 2.1 -2.3 -3.5
H 0.8 -1.7 -2.4
H 2.5 -1.2 -2.1
B -3.1 3.5 1.7
H -4.1 2.8 2.0
H -3.2 4.1 0.6
H -2.5 2.1 1.2
H -2.4 3.9 2.6

Changing bonds at start, saddle and product (Å; atoms numbered as listed): O5–C6 1.46, 1.86, 3.17; B18–H21 1.24, 1.28, 1.65; C6–H21 2.77, 1.64, 1.12